Easiest reactions found, calculated (gas phase, electronic energies; reactants and products apart; closed-shell steps only; machine-learned potential)

Reactions of Nc1ccccc1.OB(O)[SiH2]Cl
- OB(O)Nc1ccccc1.[SiH3]Cl: Ea = 0.94 ± 0.04 eV; ΔE = -1.20 ± 0.04 eV
- N[C@@H]1C=CC=C[C@H]1OB(O)[SiH2]Cl: Ea = 3.39 ± 0.04 eV; ΔE = +1.01 ± 0.04 eV  (addition)

---

Reactions of C#CC[SiH2]Cl.N
- C#CC[SiH2]N.Cl: Ea = 0.57 ± 0.02 eV; ΔE = +0.52 ± 0.02 eV

---

Reactions of C=CC[SiH2]Cl.CCO
- C=CC[SiH](Cl)OCC.[H][H]: Ea = 1.47 ± 0.02 eV; ΔE = -1.02 ± 0.02 eV
- C=CC.CCO[SiH2]Cl: Ea = 1.80 ± 0.02 eV; ΔE = -1.11 ± 0.02 eV
- CCOC(C)C[SiH2]Cl: Ea = 2.20 ± 0.02 eV; ΔE = -0.80 ± 0.02 eV  (addition)
- CCOCCC[SiH2]Cl: Ea = 2.52 ± 0.02 eV; ΔE = -0.71 ± 0.02 eV  (addition)
- C=CC[SiH](O)Cl.CC: Ea = 2.72 ± 0.02 eV; ΔE = -2.02 ± 0.02 eV

---

Reactions of BO/C(C#CC)=C(/C)O
- B=O.CC=C=C=C(C)O: Ea = 1.88 ± 0.03 eV; ΔE = +0.25 ± 0.03 eV
- BOC(=C=CC)C(=C)O: Ea = 2.46 ± 0.03 eV; ΔE = +0.33 ± 0.03 eV  ([1,5] hydrogen shift)
- BOC(=C=C=C)C(C)O: Ea = 3.46 ± 0.03 eV; ΔE = +0.87 ± 0.03 eV  ([1,5] hydrogen shift)
- BO[C@@]1(C#CC)C[C@@H]1O: Ea = 3.57 ± 0.03 eV; ΔE = +0.94 ± 0.03 eV
- CC1=C=C(C(C)O)OB1: Ea = 4.16 ± 0.03 eV; ΔE = +1.28 ± 0.09 eV

---

Reactions of NS[C@@H](CCP)[C@H](N)F
- F.N=CC(CCP)SN: Ea = 1.56 ± 0.03 eV; ΔE = +0.70 ± 0.03 eV  (loss of hydrogen fluoride)
- N=CF.NSCCCP: Ea = 4.45 ± 0.03 eV; ΔE = +0.92 ± 0.03 eV

---

Reactions of C=CC(Br)C#CCC
- Br.C=CC=C=C=CC: Ea = 2.07 ± 0.03 eV; ΔE = +0.92 ± 0.03 eV  (loss of hydrogen bromide)
- CC=C=C1[C@@H](Br)[C@H]1C: Ea = 2.44 ± 0.02 eV; ΔE = +0.63 ± 0.02 eV
- CCC1=CC(Br)=CC1: Ea = 3.09 ± 0.02 eV; ΔE = -1.51 ± 0.02 eV
- C#C.CCC=C=CBr: Ea = 3.18 ± 0.02 eV; ΔE = +1.77 ± 0.02 eV  (loss of acetylene)
- C=CC1(Br)C=C1CC: Ea = 3.26 ± 0.02 eV; ΔE = +0.51 ± 0.02 eV
- CCC1=CC(Br)C=C1: Ea = 3.34 ± 0.02 eV; ΔE = -1.48 ± 0.02 eV

---

Reactions of C=C(F)C(O)(CC)N(C)N
- C=CF.CCC(=O)N(C)N: Ea = 2.86 ± 0.03 eV; ΔE = -0.02 ± 0.03 eV
- C=C(N)F.CC/C(O)=N/C: Ea = 2.89 ± 0.03 eV; ΔE = -0.71 ± 0.03 eV
- C=NC(O)(CC)C(=C)F.N: Ea = 3.01 ± 0.03 eV; ΔE = -0.37 ± 0.03 eV  (loss of ammonia)

---

Reactions of CC1CCC(=O)C1
- C=CCCC(=C)O: Ea = 3.15 ± 0.01 eV; ΔE = +1.27 ± 0.01 eV
- CC1CC=C(O)C1: Ea = 3.26 ± 0.01 eV; ΔE = +0.51 ± 0.01 eV  ([1,3] hydrogen shift)
- CC1C=C(O)CC1: Ea = 3.29 ± 0.01 eV; ΔE = +0.51 ± 0.01 eV  ([1,3] hydrogen shift)
- CCC(C)C=C=O: Ea = 3.80 ± 0.01 eV; ΔE = +0.96 ± 0.01 eV
- CC(C)CC=C=O: Ea = 3.81 ± 0.01 eV; ΔE = +0.95 ± 0.01 eV
- C=C(O)C/C=C/C: Ea = 3.92 ± 0.09 eV; ΔE = +1.18 ± 0.01 eV
- C=C(C)CC(=C)O: Ea = 4.05 ± 0.09 eV; ΔE = +1.12 ± 0.01 eV
- C[C@@H]1C[C@@]2(O)C[C@@H]12: Ea = 4.26 ± 0.09 eV; ΔE = +1.90 ± 0.01 eV

---

Reactions of C#C[SiH2]Cl.C#N
- N=CC=C=[SiH]Cl: Ea = 1.88 ± 0.02 eV; ΔE = +0.56 ± 0.02 eV  (addition)
- C#C[SiH2]/N=C\Cl: Ea = 1.92 ± 0.02 eV; ΔE = +0.30 ± 0.02 eV
- C#C[SiH](Cl)N=C: Ea = 1.93 ± 0.02 eV; ΔE = -1.08 ± 0.02 eV  (addition)
- C=NC=C=[SiH]Cl: Ea = 2.02 ± 0.02 eV; ΔE = +0.87 ± 0.02 eV  (addition)
- C#C[SiH](Cl)C#N.[H][H]: Ea = 2.59 ± 0.02 eV; ΔE = -0.14 ± 0.02 eV

---

Reactions of C=C(F)C1=NC1.CC/C=N/CN
- CC[C@@H](/N=C\N)[C@@](C)(F)C1=NC1: Ea = 1.34 ± 0.04 eV; ΔE = -1.57 ± 0.04 eV  (addition)
- CC[C@@H](C[C@@H](F)C1=NC1)/N=C/N: Ea = 1.41 ± 0.04 eV; ΔE = -1.51 ± 0.04 eV  (addition)
- CC[C@@H](C[C@H](F)C1=NC1)/N=C/N: Ea = 1.44 ± 0.04 eV; ΔE = -1.42 ± 0.04 eV  (addition)
- CC/C=N/CNC(C)(F)C1=NC1: Ea = 2.52 ± 0.09 eV; ΔE = -1.07 ± 0.04 eV  (addition)

---

Reactions of O=C[C@@H]1O[C@@H]2C[C@H]12
- O=C/C=C\CC=O: Ea = 1.58 ± 0.09 eV; ΔE = -1.54 ± 0.01 eV
- O=CC(O)C1C=C1: Ea = 2.87 ± 0.09 eV; ΔE = +0.27 ± 0.01 eV
- O/C=C1/O[C@@H]2C[C@H]12: Ea = 3.10 ± 0.01 eV; ΔE = +0.38 ± 0.01 eV  ([1,3] hydrogen shift)
- O=C=C[C@H]1C[C@H]1O: Ea = 3.38 ± 0.01 eV; ΔE = -0.73 ± 0.01 eV

---

Reactions of C#[N+][O-].O[SiH2]Cl
- O[SiH2]O/N=C\Cl: Ea = 1.07 ± 0.02 eV; ΔE = -1.07 ± 0.02 eV
- O/N=C\[SiH](O)Cl: Ea = 1.19 ± 0.02 eV; ΔE = -1.81 ± 0.02 eV  (addition)
- C#N.O[SiH](O)Cl: Ea = 1.55 ± 0.02 eV; ΔE = -4.19 ± 0.02 eV
- O=NC(Cl)[SiH2]O: Ea = 1.76 ± 0.02 eV; ΔE = +0.62 ± 0.02 eV
- [H][H].[O-][N+]#C[SiH](O)Cl: Ea = 2.37 ± 0.02 eV; ΔE = -0.53 ± 0.02 eV